Computed activation energies (gas phase, electronic energies; relative to separate molecules; closed-shell steps only; from a machine-learned potential)

Start: C/N=C/N

| product | barrier (kcal/mol) | kind |
|---|---|---|
| CNC=N | 47.4 ± 0.3 | [1,3] hydrogen shift |
| C=NCN | 83.2 ± 0.3 | [1,3] hydrogen shift |
| N.[C-]#[N+]C | 86.9 ± 0.3 | loss of ammonia |
| CN=C=N.[H][H] | 96.1 ± 0.3 | loss of hydrogen |

Start: C=NCCCl.c1ccoc1

| product | barrier (kcal/mol) | kind |
|---|---|---|
| ClCCN1C[C@H]2C=C[C@@H]1O2 | 25.4 ± 0.7 | [4+2] cycloaddition |
| ClC/C=N/CC1CC=CO1 | 37.3 ± 0.7 | addition |
| ClC/C=N/CC1C=COC1 | 40.8 ± 0.7 | addition |
| ClC/C=N\CC1C=COC1 | 43.7 ± 0.7 | addition |
| ClCC/N=C/C1C=CCO1 | 52.8 ± 0.7 | addition |
| ClCC/N=C\C1C=CCO1 | 53.8 ± 0.7 | addition |
| C=NC[C@H](Cl)[C@H]1C=CCO1 | 68.1 ± 0.7 | addition |

Start: CC1[BH-]2C=[N+]21.S=CC#CSS

| product | barrier (kcal/mol) | kind |
|---|---|---|
| CC1BN1/C=C(\[C]SS)C=S | 16.4 ± 0.8 |  |

Start: CC1=C(O)C1O.O=COC1=CS1

| product | barrier (kcal/mol) | kind |
|---|---|---|
| C[C@]1([C@H]2S[C@@H]2OC=O)C(=O)[C@H]1O | 14.3 ± 0.8 | addition |
| C=C1[C@H](O)[C@@]1(O)[C@@]1(OC=O)CS1 | 21.6 ± 0.9 | addition |
| CC1=C(O)[C@H]1O[C@H](O)OC1=CS1 | 35.2 ± 0.8 | addition |

Start: C#C/C=N\C.c1ccoc1

| product | barrier (kcal/mol) | kind |
|---|---|---|
| C/N=C\C1=C[C@H]2C=C[C@@H]1O2 | 25.0 ± 0.7 | [4+2] cycloaddition |
| C#C[C@H](N=C)[C@@H]1CC=CO1 | 42.2 ± 0.7 | addition |
| CN1C=C=C[C@H]2C=CO[C@H]21 | 44.5 ± 0.8 | [4+2] cycloaddition |
| C/N=C\C#CC1C=CCO1 | 44.6 ± 0.7 | addition |

Start: COc1ccc(C/N=C\C2CO2)cc1

| product | barrier (kcal/mol) | kind |
|---|---|---|
| COc1ccc(CN=C=CCO)cc1 | 75.8 ± 1.0 |  |
| C=N[C@@H]([C@H]1C=C=CC=C1OC)[C@@H]1CO1 | 105.6 ± 2.2 | [3,3] sigmatropic shift |

Start: C=NCC1CO1.P

| product | barrier (kcal/mol) | kind |
|---|---|---|
| C=NCC(C)OP | 64.7 ± 2.1 |  |

Start: C=NCc1ccc(OC)cc1

| product | barrier (kcal/mol) | kind |
|---|---|---|
| COC1=C[C@H]2CN=C[C@H]2C=C1 | 76.6 ± 0.8 |  |